Calculated reactions and barriers (gas phase, no zero-point energy; products apart; closed-shell steps only; ±3 kJ/mol)

C[C:1]1([NH2:2])NCCC[O:3]1>>C[C:1](NCCC[OH:3])=[NH:2]
broken C1–O3, N2–H4; formed O3–H4
Ea = 172 kJ/mol, energy change 10 kJ/mol

C[C:1]1([NH2:2])OCCC[NH:3]1>>C[C:1]1=[N:3]CCCO1.[NH3:2]
broken C1–N2, N3–H4; formed N2–H4
Ea = 232 kJ/mol, energy change 17 kJ/mol

C[C:1]1([NH2:2])OCCC[NH:3]1>>C[C:1](OCCC[NH2:3])=[NH:2]
broken C1–N3, N2–H4; formed N3–H4
Ea = 240 kJ/mol, energy change 15 kJ/mol

C1CN[C:2]([CH3:1])([NH2:3])OC1>>C1CN[C:2](=[NH:3])OC1.[CH4:1]
broken C1–C2, N3–H4; formed C1–H4
Ea = 326 kJ/mol, energy change 23 kJ/mol

CCC[CH2:1][CH:2](C)[N:3]=C=[O:4]>>C(#[N:3])[OH:4].CCC/[CH:1]=[CH:2]/C
broken C1–H5, C2–N3; formed O4–H5
Ea = 244 kJ/mol, energy change 181 kJ/mol

CCCC[CH:1]([CH3:2])[N:3]=C=[O:4]>>C(#[N:3])[OH:4].CCCC[CH:1]=[CH2:2]
broken C1–N3, C2–H5; formed O4–H5
Ea = 247 kJ/mol, energy change 190 kJ/mol

CCC[CH2:1][CH:2](C)[N:3]=C=O>>CCC/[CH:1]=[CH:2]/C.O=C=[NH:3]
broken C1–H4, C2–N3; formed N3–H4
Ea = 282 kJ/mol, energy change 78 kJ/mol

CCCC[CH:1]([CH3:2])[N:3]=C=O>>CCCC[CH:1]=[CH2:2].O=C=[NH:3]
broken C1–N3, C2–H4; formed N3–H4
Ea = 286 kJ/mol, energy change 87 kJ/mol

CC[CH2:1][CH2:2][CH:3](C)N=[C:4]=O>>C/[CH:3]=N/[CH:4]=O.CC[CH:1]=[CH2:2]
broken C1–H5, C2–C3; formed C4–H5
Ea = 291 kJ/mol, energy change 174 kJ/mol

CCC1(N)N[CH2:1][CH2:2]C1=S>>CCC(N)([NH+]=[CH2:1])C([S-])=[CH2:2]
broken C1–C2
Ea = 224 kJ/mol, energy change 169 kJ/mol

CCC1(N)C(=S)[CH2:2]C[NH:1]1>>CCC1(N)C([S-])=[CH:2]C[NH2+:1]1
broken C2–H3; formed N1–H3
Ea = 235 kJ/mol, energy change 78 kJ/mol

C[CH2:1][C:2]1([NH2:3])NCCC1=S>>C[CH3:1].S=C1CCN[C:2]1=[NH:3]
broken C1–C2, N3–H4; formed C1–H4
Ea = 355 kJ/mol, energy change 38 kJ/mol

C1CC1=[C:2]([OH:1])[F:3]>>C1CC1=[C:2]=[O:1].[FH:3]
broken O1–H4, C2–F3; formed F3–H4
Ea = 196 kJ/mol, energy change 25 kJ/mol

FC([OH:1])=[C:2]1CC1>>FC(=[O:1])[CH:2]1CC1
broken O1–H3; formed C2–H3
Ea = 198 kJ/mol, energy change -159 kJ/mol

O[C:1]([F:2])=[C:3]1C[CH2:4]1>>O[C:1]#[C:3]C[CH2:4][F:2]
broken C1–F2, C3–C4; formed F2–C4
Ea = 345 kJ/mol, energy change 31 kJ/mol